Isomers by computed energy, kJ/mol (gas phase, no zero-point energy; best shapes found)

| isomer | energy |
|---|---|
| C[C@@H]1C(=O)CC(C)(C)[C@H]1C | 0 |
| CC1=C[C@](C)(O)[C@@H](C)[C@@H]1C | 46 ± 2 |
| CC1=C(C)C(C)C(C)(C)O1 | 50 ± 2 |
| C=C(C)[C@@H](C)[C@H](C)C(C)=O | 79 ± 2 |
| C=C(C)[C@@H](C)[C@H](C)C(=C)O | 133 ± 2 |

---

| isomer | energy |
|---|---|
| C=C=C(C=O)OC | 0 |
| C#C/C(=C\O)OC | 39 ± 1 |
| COC1(C=O)C=C1 | 76 ± 1 |

---

| isomer | energy |
|---|---|
| N=C([SiH3])C(=N)NC(=O)F | 0 |
| N=C1[SiH2]N/C1=N\C(O)F | 4 ± 3 |
| N=C([SiH3])C(=N)/N=C(/O)F | 66 ± 3 |
| N=C([C]N[SiH3])/N=C(/O)F | 170 ± 3 |

---

| isomer | energy |
|---|---|
| C#CCC=S | 0 |
| S=CC1=CC1 | 61 ± 2 |
| C1=C2CC2S1 | 152 ± 2 |

---

| isomer | energy |
|---|---|
| N#CNCc1ccco1 | 0 |
| N=C=NCc1ccco1 | 17 ± 3 |
| N=C=N/C=C1/C=CCO1 | 64 ± 3 |
| N=C=N/C=C1\C=CCO1 | 65 ± 3 |
| C=C1OC=CC1NC#N | 65 ± 3 |
| N=C=N[C@@H]1[C@H]2C=CO[C@H]21 | 131 ± 3 |
| N=C1[C@@H]2C=C[C@@]3(CN13)O2 | 256 ± 3 |

---

| isomer | energy |
|---|---|
| Cc1ccc(CNC#N)cc1 | 0 |
| Cc1ccc(CN=C=N)cc1 | 17 ± 3 |
| C=C1C=CC(C)=CC1NC#N | 117 ± 3 |

---

| isomer | energy |
|---|---|
| BCC(=O)CC=C | 0 |
| C=COC1CBC1 | 91 ± 2 |
| BCC(=C)OC=C | 102 ± 2 |
| B=CC(=C)OCC | 157 ± 2 |
| C=COC1(C)BC1 | 173 ± 2 |

---

| isomer | energy |
|---|---|
| N=C1C=CC=N1 | 0 |
| C=C=CNC#N | 126 ± 2 |
| C#CCNC#N | 134 ± 2 |
| C#CCN=C=N | 147 ± 2 |
| C=C1CN1C#N | 167 ± 2 |

---

| isomer | energy |
|---|---|
| O=C1CCC(CO)=C1Cl | 0 |
| O=C1OCC2(CC2)C1Cl | 21 ± 3 |
| O=C=C=C(CO)CCCl | 158 ± 3 |
| O=C=C(Cl)C1(CO)CC1 | 161 ± 3 |
| O=C[C@@]1(Cl)[C@H](O)C12CC2 | 195 ± 3 |

---

| isomer | energy |
|---|---|
| C=C(N)C(=N)NC | 0 |
| C/N=C1\NCC1N | 73 ± 2 |
| CNC1=C(N)CN1 | 136 ± 2 |
| C[N-]C1=C(N)C[NH2+]1 | 262 ± 2 |